Calculated relative energies of isomers, kcal/mol (gas phase, no zero-point energy; best shapes found; machine-learned potential, ±0.4 kcal/mol)

isomer,energy
C=C1C(=O)C(C)(C)OC1C,0.0
C=C1CCOC(C)(C)C1=O,3.5
CC1(C)O[C@H]2C[C@@]2(C)C1=O,8.9
C=C(C)C(=O)[C@]1(C)C[C@@H]1O,20.7
CC(C)(O)C(=O)C1(C)C=C1,43.1